Easiest reactions found, calculated (electronic energies, gas phase; products apart; closed-shell steps only; from a machine-learned potential, ±0.04 eV)

**COCC(N)C(=O)NCP(C)C**

| product | barrier (eV) | reaction energy (eV) |
|---|---|---|
| COC[C@H]1N[C@@]1(O)NCP(C)C | 2.74 | 1.80 |
| COCC(N)C(=O)CP(C)CN | 3.38 | 0.77 |
| COCCN.CP(C)CN=C=O | 4.11 | 1.01 |